Calculated reactions, lowest barriers found (gas phase, no zero-point energy; relative to separate molecules; from a machine-learned potential, ±0.5 kcal/mol)

C=C/C=C/C(C)(C)C.O=CO
- CC(C)(C)[C@@H]1C=CC[C@@H](O)O1: activation energy 35.4 kcal/mol   reaction energy -10.6 kcal/mol  ([4+2] cycloaddition)
- CC(C)(C)[C@@H]1C=CCO[C@@H]1O: activation energy 39.0 kcal/mol   reaction energy -5.7 kcal/mol  ([4+2] cycloaddition)
- CC(C)(C)/C=C/CCOC=O: activation energy 40.7 kcal/mol   reaction energy -11.7 kcal/mol  (addition)
- CC(C)(C)C=C=CCOCO: activation energy 69.4 kcal/mol   reaction energy +24.1 kcal/mol  (addition)
- CC(/C=C/C(C)(C)C)C(=O)O: activation energy 78.1 kcal/mol   reaction energy -26.2 kcal/mol  (addition)


C=C/C=C/Br.O=CO
- CC(/C=C/Br)OC=O: activation energy 36.1 kcal/mol   reaction energy -13.3 kcal/mol  (addition)
- O[C@@H]1OCC=C[C@H]1Br: activation energy 38.6 kcal/mol   reaction energy -10.6 kcal/mol  ([4+2] cycloaddition)
- C=CCC(Br)OC=O: activation energy 42.0 kcal/mol   reaction energy -12.4 kcal/mol  (addition)